Calculated start, saddle point and product (gas phase, electronic energies; ±0.5 kcal/mol)

C[C@]12O[C@H](O[C@H]1N)C2=C=N → CC(=O)C(N)OC=C=C=N

18
reactant, positions in Å
C -0.08 -0.85 1.76
C -0.21 -0.58 0.30
O -1.31 -1.26 -0.41
C -1.01 -0.30 -1.44
O 0.25 -0.69 -1.93
C 0.95 -0.92 -0.65
N 2.10 -0.12 -0.45
C -0.70 0.71 -0.35
C -0.97 1.93 -0.00
N -1.11 3.12 0.27
H 0.07 -1.91 1.92
H -0.98 -0.53 2.28
H 0.78 -0.31 2.15
H -1.75 -0.18 -2.23
H 1.21 -1.98 -0.60
H 2.85 -0.39 -1.06
H 1.88 0.86 -0.63
H -1.98 3.35 0.74

18
transition state, 26 kcal/mol above the reactant
C -0.86 -1.65 0.34
C -0.42 -0.43 -0.44
O -1.21 -0.05 -1.47
C 0.19 1.60 -0.87
O 1.16 0.97 -1.44
C 1.05 -0.48 -0.93
N 2.02 -0.79 0.02
C -0.36 0.96 0.28
C -1.07 1.46 1.26
N -1.61 1.88 2.27
H -0.18 -1.89 1.15
H -0.90 -2.50 -0.35
H -1.86 -1.48 0.72
H 0.05 2.63 -1.18
H 1.15 -1.06 -1.84
H 1.94 -0.24 0.87
H 2.96 -0.78 -0.33
H -2.62 2.00 2.23

18
product, -5 kcal/mol relative to the reactant
C -1.11 -1.75 0.06
C -0.69 -0.71 -0.94
O -1.45 -0.16 -1.69
C 0.59 1.89 -0.74
O 1.05 0.91 -1.53
C 0.83 -0.44 -1.07
N 1.57 -0.82 0.08
C -0.04 1.75 0.42
C -0.69 1.77 1.51
N -1.31 1.88 2.57
H -0.88 -1.41 1.07
H -0.56 -2.67 -0.10
H -2.18 -1.91 -0.05
H 0.82 2.86 -1.16
H 1.17 -1.03 -1.92
H 1.35 -0.24 0.88
H 2.56 -0.76 -0.09
H -1.58 1.01 3.02

Bond lengths, start to saddle to product (Å; atoms in order): C2–C8 1.52, 1.56, 2.88; O3–C4 1.44, 2.25, 3.06


C=CS(C)=O → C=C[S+]([CH2-])O ([1,3] hydrogen shift)

11
reactant, positions in Å
C -1.41 -0.38 -1.16
C -0.14 -0.60 -0.84
S 0.30 -0.80 0.87
C 1.38 0.64 0.94
O -0.90 -0.48 1.67
H -1.72 -0.30 -2.19
H -2.15 -0.29 -0.38
H 0.66 -0.73 -1.56
H 2.19 0.51 0.23
H 0.78 1.52 0.72
H 1.77 0.68 1.95

11
transition state, 51 kcal/mol above the reactant
C -1.20 -0.39 -1.25
C -0.03 -0.83 -0.81
S 0.39 -0.74 0.91
C 1.33 0.74 0.95
O -0.83 -0.01 1.58
H -1.44 -0.45 -2.30
H -1.92 0.04 -0.57
H 0.73 -1.29 -1.42
H 1.66 1.07 -0.02
H -0.11 0.94 1.49
H 2.14 0.67 1.68

11
product, 31 kcal/mol relative to the reactant
C -1.31 -0.43 -1.16
C -0.06 -0.63 -0.76
S 0.49 -0.56 0.93
C 1.86 0.29 0.79
O -0.91 0.23 1.55
H -1.56 -0.53 -2.21
H -2.09 -0.18 -0.46
H 0.74 -0.92 -1.43
H 1.94 1.10 0.08
H -0.88 1.14 1.25
H 2.51 0.24 1.64

Changing bonds at start, saddle and product (Å; atoms numbered as listed): C4–H10 1.09, 1.55, 2.90; O5–H10 2.78, 1.20, 0.97